Isomers by computed energy, kcal/mol (electronic energies, gas phase; best shapes found; machine-learned potential)

| isomer | energy |
|---|---|
| COC(=C=O)CC(=O)C=N | 0.0 |
| C=C(C=N)OC(=C=O)OC | 21.8 ± 0.7 |
| COC(=C=O)N/C=C1\CO1 | 45.3 ± 0.7 |
| COC#COC1(C=N)CO1 | 63.4 ± 0.7 |

| isomer | energy |
|---|---|
| CCNC(=S)CNCO | 0.0 |
| CCN(CO)C(=S)CN | 2.1 ± 0.6 |
| CCN(CO)C1(S)CN1 | 34.0 ± 0.6 |
| CC[NH+](CO)C1([S-])CN1 | 47.4 ± 0.6 |

| isomer | energy |
|---|---|
| C/C=C1/S[C@H]1[C@]1(C)CO1 | 0.0 |
| C=C(CO)C(S)C#CC | 1.9 ± 0.6 |
| CC#C[C@@H](S)[C@]1(C)CO1 | 8.9 ± 0.6 |
| CC1=C2[C@@H](S)[C@]2(C)CO1 | 16.8 ± 0.6 |

| isomer | energy |
|---|---|
| CCC(C)(CNC)OC | 0.0 |
| CNCCC(C)(C)OC | 1.2 ± 0.6 |
| CNCC(C)(C)COC | 1.3 ± 0.6 |

| isomer | energy |
|---|---|
| CC1=C(C=S)C(O)CCC=C1 | 0.0 |
| CC1=CCCCC(O)C1=C=S | 5.7 ± 0.8 |
| CCC/C=C(/C)C(=C=S)C=O | 9.8 ± 0.8 |
| CC1=C2C(=S)[C@@H]1CCC[C@@H]2O | 28.8 ± 0.8 |

| isomer | energy |
|---|---|
| CC1(CCN)SS1 | 0.0 |
| C=C(CCN)SS | 3.8 ± 0.5 |
| NCCC1CS1=S | 14.8 ± 0.5 |

| isomer | energy |
|---|---|
| CC1=C(C)[C@@H](C)[C@H](C)C1 | 0.0 |
| C=C1C[C@@H](C)[C@H](C)[C@@H]1C | 5.8 ± 0.4 |
| C[C@@H]1C[C@H]2C[C@@]2(C)[C@H]1C | 8.9 ± 0.4 |

| isomer | energy |
|---|---|
| CN[C@]1(C)S[C@@](C)(F)[C@@H]1S | 0.0 |
| C/N=C(\C)[C@@H](S)[C@](C)(F)S | 1.9 ± 0.7 |
| CN/C(C)=C(\S)C(C)(F)S | 7.3 ± 0.7 |
| C/[NH+]=C(\C)[C@@H]([S-])[C@](C)(F)S | 8.1 ± 0.7 |
| C/[NH+]=C(\C)[C@@H](S)[C@](C)(F)[S-] | 8.5 ± 0.7 |

| isomer | energy |
|---|---|
| CC1(C)CC1C(=N)N | 0.0 |
| CC(C)(C)C1NC1=N | 23.9 ± 0.6 |
| CC(C)CC1NC1=N | 25.7 ± 0.6 |
| CC1(C)C/C1=C(\[NH-])[NH3+] | 63.0 ± 0.6 |

| isomer | energy |
|---|---|
| CC(=O)/C=N/O | 0.0 |
| C=C(O)/C=N/O | 7.4 ± 0.4 |
| C/C([O-])=C\[NH+]=O | 10.8 ± 0.4 |
| CC(O)=C=NO | 30.5 ± 0.4 |